Calculated start, saddle point and product (gas phase, electronic energies; ±3 kJ/mol)

C=C(N)OC(=N)C#CC → CC#CC#N.CC(N)=O

Start (Å)
C -0.31 2.98 -0.44
C 0.54 1.96 -0.50
N 1.71 1.88 -1.25
O 0.31 0.80 0.20
C -0.36 -0.21 -0.48
N -0.86 -0.15 -1.63
C -0.43 -1.38 0.34
C -0.49 -2.37 1.03
C -0.57 -3.57 1.85
H -0.09 3.92 -0.94
H -1.23 2.88 0.11
H 2.04 2.77 -1.58
H 2.43 1.34 -0.80
H -0.72 0.76 -2.05
H -1.23 -4.30 1.39
H -0.96 -3.33 2.84
H 0.41 -4.02 1.97

Saddle point (Å), 104 kJ/mol above the start
C -0.50 2.22 -1.72
C 0.50 1.72 -0.89
N 1.81 1.70 -1.28
O 0.19 1.02 0.14
C -0.77 -0.40 -0.43
N -1.29 -0.29 -1.51
C -0.62 -1.28 0.64
C -0.49 -2.03 1.58
C -0.34 -2.94 2.71
H -1.42 2.52 -1.24
H -0.22 2.75 -2.62
H 2.46 1.35 -0.58
H 2.14 2.44 -1.87
H -0.99 0.83 -1.92
H -0.75 -3.92 2.46
H -0.87 -2.55 3.57
H 0.71 -3.06 2.97

Product (Å), -110 kJ/mol from the start
C -0.49 2.50 -1.26
C 0.58 1.68 -0.58
N 1.68 1.43 -1.34
O 0.48 1.28 0.56
C -0.78 -1.27 -1.06
N -0.87 -0.84 -2.13
C -0.67 -1.78 0.21
C -0.56 -2.20 1.34
C -0.40 -2.67 2.70
H -1.20 2.84 -0.52
H -0.05 3.36 -1.77
H 2.31 0.73 -0.99
H 1.61 1.51 -2.34
H -1.00 1.88 -1.99
H -0.73 -3.71 2.79
H -1.00 -2.06 3.38
H 0.64 -2.61 3.01

Changing bonds at start, saddle and product (Å; atoms numbered as listed): O4–C5 1.38, 1.81, 3.27; N6–H14 1.02, 1.22, 2.73; C1–H14 2.77, 1.49, 1.09


CS/C=C/N(C)C.C[O-] → CO.CS/[C-]=C/N(C)C (hydrogen transfer between molecules)

Start (Å)
C -0.92 -0.18 -0.60
C -0.51 -1.46 -0.49
N 0.51 -1.90 0.37
C 1.28 -0.84 1.00
C 1.36 -2.91 -0.23
S -2.24 0.28 -1.67
C -2.95 1.57 -0.61
H -0.52 0.67 -0.01
H -0.99 -2.26 -1.05
H 1.89 -0.29 0.26
H 0.63 -0.11 1.47
H 1.95 -1.29 1.74
H 0.75 -3.70 -0.67
H 2.01 -2.50 -1.02
H 2.00 -3.35 0.54
H -3.62 1.12 0.13
H -3.51 2.25 -1.25
H -2.12 2.08 -0.11
C 0.94 2.64 0.45
O -0.24 2.16 0.94
H 0.92 3.72 0.20
H 1.26 2.14 -0.50
H 1.81 2.52 1.14

Saddle point (Å), 23 kJ/mol above the start
C -0.87 -0.06 -0.44
C -0.50 -1.36 -0.42
N 0.51 -1.91 0.42
C 1.34 -0.92 1.07
C 1.31 -2.90 -0.27
S -2.14 0.31 -1.62
C -3.02 1.61 -0.72
H -0.47 1.05 0.33
H -0.98 -2.13 -1.03
H 1.93 -0.35 0.33
H 0.73 -0.21 1.61
H 2.02 -1.43 1.75
H 0.66 -3.64 -0.73
H 1.94 -2.46 -1.06
H 1.96 -3.40 0.44
H -3.64 1.18 0.07
H -3.65 2.14 -1.43
H -2.29 2.28 -0.27
C 0.99 2.52 0.40
O -0.18 2.03 0.95
H 0.93 3.59 0.15
H 1.25 1.99 -0.54
H 1.86 2.40 1.07

Product (Å), 17 kJ/mol from the start
C -0.95 -0.15 -0.32
C -0.55 -1.44 -0.35
N 0.42 -2.01 0.54
C 1.06 -1.05 1.40
C 1.41 -2.79 -0.19
S -2.18 0.21 -1.55
C -2.93 1.68 -0.83
H -0.37 1.29 0.51
H -0.96 -2.20 -1.02
H 1.64 -0.30 0.84
H 0.31 -0.51 1.97
H 1.73 -1.58 2.08
H 0.90 -3.52 -0.83
H 2.05 -2.17 -0.82
H 2.04 -3.34 0.52
H -3.46 1.42 0.09
H -3.64 2.08 -1.55
H -2.17 2.41 -0.60
C 1.09 2.47 -0.00
O 0.02 2.18 0.84
H 1.10 3.54 -0.25
H 1.02 1.91 -0.94
H 2.06 2.23 0.46

Bond lengths, start to saddle to product (Å; atoms in order): C1–H8 1.11, 1.42, 1.76; H8–O20 1.79, 1.19, 1.03


C=C1N/C(=N/C)BO1 → C=C1N=C(NC)BO1 ([1,3] hydrogen shift)

Start (Å)
C -2.57 0.54 -1.73
C -1.43 0.41 -1.06
N -1.03 -0.55 -0.15
C 0.26 -0.35 0.34
N 0.78 -1.16 1.18
C 2.13 -0.87 1.62
B 0.67 0.98 -0.41
O -0.39 1.32 -1.19
H -2.70 1.37 -2.40
H -3.36 -0.19 -1.60
H -1.61 -1.33 0.11
H 2.56 0.04 1.19
H 2.77 -1.71 1.38
H 2.13 -0.77 2.71
H 1.64 1.64 -0.40

Saddle point (Å), 198 kJ/mol above the start
C -2.53 0.56 -1.84
C -1.37 0.49 -1.18
N -0.93 -0.39 -0.23
C 0.32 -0.09 0.19
N 0.60 -0.97 1.11
C 1.85 -1.10 1.82
B 0.73 1.17 -0.66
O -0.36 1.42 -1.44
H -2.69 1.34 -2.56
H -3.30 -0.16 -1.63
H -0.71 -1.31 0.69
H 2.42 -0.17 1.78
H 2.46 -1.90 1.38
H 1.66 -1.35 2.86
H 1.70 1.84 -0.72

Product (Å), -26 kJ/mol from the start
C -2.53 0.67 -1.96
C -1.43 0.50 -1.23
N -1.19 -0.46 -0.27
C 0.00 -0.25 0.21
N 0.51 -1.02 1.20
C 1.87 -0.94 1.66
B 0.62 0.99 -0.53
O -0.35 1.38 -1.39
H -2.59 1.47 -2.68
H -3.36 -0.01 -1.83
H -0.05 -1.81 1.47
H 2.25 0.07 1.49
H 2.53 -1.64 1.16
H 1.91 -1.13 2.73
H 1.65 1.56 -0.46

Changing bonds at start, saddle and product (Å; atoms numbered as listed): N3–H11 1.00, 1.32, 2.49; N5–H11 2.62, 1.41, 1.01